Lowest calculated barriers found (gas phase, electronic energies; products apart; ±0.6 kcal/mol)

CCC(CC)C(=N)O

| product | barrier (kcal/mol) | reaction energy (kcal/mol) | kind |
|---|---|---|---|
| CCC(CC)C(N)=O | 33.8 | -11.3 | [1,3] hydrogen shift |
| CCC(C#N)CC.O | 63.4 | 8.1 | loss of water |
| C=C.CC/C=C(\N)O | 67.1 | 40.1 | loss of ethylene |
| CCC(CC)=C(N)O | 76.5 | 14.5 | [1,3] hydrogen shift |
| CCCCC.N=C=O | 87.1 | 6.3 | loss of isocyanic acid |
| CCCCC.N#CO | 107.4 | 31.0 |  |